Calculated reactions (gas phase, no zero-point energy; relative to separate molecules; closed-shell steps only; machine-learned potential)

reactant: CC[Si@H](O)[Si@@H](C)N
product: CC.C[SiH](N)[SiH]=O
barrier: 278 ± 2 kJ/mol

reactant: CC[Si@H](O)[Si@@H](C)N
product: C/C=[SiH]/[SiH](C)N.O
barrier: 313 ± 2 kJ/mol

reactant: CC[Si@H](O)[Si@@H](C)N
product: C.CC[SiH](O)[SiH]=N
barrier: 340 ± 2 kJ/mol

reactant: CC[Si@H](O)[Si@@H](C)N
product: C[SiH](N)[Si](C)(C)O
barrier: 448 ± 9 kJ/mol

* * *

reactant: CC1=CNCO1.CNC(O)C=S
product: CN[C@H](O)CS[C@]1(C)C=NCO1
barrier: 68 ± 4 kJ/mol

reactant: CC1=CNCO1.CNC(O)C=S
product: CC1=CNCO1.CN.O=CC=S
barrier: 128 ± 4 kJ/mol

reactant: CC1=CNCO1.CNC(O)C=S
product: CN([C@H](O)C=S)[C@@]1(C)CNCO1
barrier: 236 ± 4 kJ/mol

* * *

reactant: CO[C@](C)(SC)[C@H]1C[SiH2][C@@H]1S
product: CO[C@](C)(SC)[C@H](C=S)C[SiH3]
barrier: 276 ± 9 kJ/mol

* * *

reactant: OOCCc1ccc(Cl)cc1
product: C=O.OCc1ccc(Cl)cc1
barrier: 220 ± 9 kJ/mol

reactant: OOCCc1ccc(Cl)cc1
product: C=Cc1ccc(Cl)cc1.OO
barrier: 275 ± 3 kJ/mol

* * *

reactant: CCC[C@]1(N)C[C@H](C)C[C@H]1C
product: CC/C=C1/C[C@H](C)C[C@H]1C.N
barrier: 317 ± 3 kJ/mol

reactant: CCC[C@]1(N)C[C@H](C)C[C@H]1C
product: CCCC(=N)CC(C)CCC
barrier: 400 ± 3 kJ/mol

reactant: CCC[C@]1(N)C[C@H](C)C[C@H]1C
product: CCCC(=N)C(C)CC(C)C
barrier: 406 ± 3 kJ/mol

reactant: CCC[C@]1(N)C[C@H](C)C[C@H]1C
product: CCC/C(N)=C/C(C)CCC
barrier: 448 ± 9 kJ/mol

reactant: CCC[C@]1(N)C[C@H](C)C[C@H]1C
product: C=CCC(N)(CCC)C(C)C
barrier: 458 ± 3 kJ/mol

* * *

reactant: C=CCC.CN(N)[SiH3]
product: CCCC[SiH2]N(C)N
barrier: 202 ± 3 kJ/mol

reactant: C=CCC.CN(N)[SiH3]
product: CCC(C)[SiH2]N(C)N
barrier: 222 ± 2 kJ/mol

reactant: C=CCC.CN(N)[SiH3]
product: CCC(CC)N(N)[SiH3]
barrier: 342 ± 3 kJ/mol

* * *

reactant: C=C([C@H](N)Cl)[C@@H]1CO1
product: C=C(C=N)C1CO1.Cl
barrier: 112 ± 2 kJ/mol

reactant: C=C([C@H](N)Cl)[C@@H]1CO1
product: C=C(CC=O)C(N)Cl
barrier: 244 ± 9 kJ/mol

reactant: C=C([C@H](N)Cl)[C@@H]1CO1
product: C=C1[C@@H](O)CN[C@@H]1Cl
barrier: 263 ± 2 kJ/mol

reactant: C=C([C@H](N)Cl)[C@@H]1CO1
product: C=C(C(C)=O)C(N)Cl
barrier: 278 ± 9 kJ/mol

reactant: C=C([C@H](N)Cl)[C@@H]1CO1
product: C/C(=C\C=O)C(N)Cl
barrier: 285 ± 9 kJ/mol

* * *

reactant: COC1C[SiH2]CN1C
product: CN1C=C[SiH2]C1.CO
barrier: 209 ± 2 kJ/mol

reactant: COC1C[SiH2]CN1C
product: C.COC1C[SiH2]C=N1
barrier: 369 ± 9 kJ/mol

reactant: COC1C[SiH2]CN1C
product: C.CN1C[SiH2]CC1=O
barrier: 405 ± 3 kJ/mol